CS(=O)[SiH2]Cl with 11 partners: lowest calculated barriers found (gas phase, no zero-point energy; reactants and products apart; from a machine-learned potential, ±3 kJ/mol)

formonitrile oxide: CSO/C=N\O[SiH2]Cl, barrier 40 kJ/mol, ΔE -231 kJ/mol
2-methoxybutadiene: C=C(OC)C(COSC)[SiH2]Cl, barrier 48 kJ/mol, ΔE -87 kJ/mol
methanol: CO[SiH2]S(C)=O.Cl, barrier 48 kJ/mol, ΔE -5 kJ/mol
acetic acid: CS(=O)[SiH2]OC(C)(O)Cl, barrier 84 kJ/mol, ΔE 29 kJ/mol
hydrogen fluoride: CS(=O)[SiH2]F.Cl, barrier 100 kJ/mol, ΔE -32 kJ/mol
phosphaethene: CS(=O)[SiH2]CPCl, barrier 109 kJ/mol, ΔE -75 kJ/mol
trimethylamine: C[N+](C)(C)S[O-].C[SiH2]Cl, barrier 139 kJ/mol, ΔE 23 kJ/mol
imidazole: CS(=O)[SiH](Cl)C1N=CCN1, barrier 149 kJ/mol, ΔE -11 kJ/mol
N,N-dimethylvinylamine: C=S.CC(O[SiH2]Cl)N(C)C, barrier 154 kJ/mol, ΔE -165 kJ/mol
pyridine: CS(=O)[SiH](Cl)C1C=CCN=C1, barrier 154 kJ/mol, ΔE -7 kJ/mol
methyl vinyl ether: COC(C[O-])[S+](C)[SiH2]Cl, barrier 165 kJ/mol, ΔE 67 kJ/mol